Loss of hydrogen cyanide: 7 computed examples (gas phase, no zero-point energy; products apart; closed-shell steps only)

(reaction energy; kcal/mol)
[C-]#[N+]C(N)(/C=C\O)N=S>>C#N.N/C(=C\C=O)N=S  -14.8 ± 2.1
C=C=CC(N=C)C(C)C>>C#N.C=C/C=C/C(C)C  -12.9 ± 0.6
C=NC(OCC=N)C(C)=C=N>>C#N.C/C(C=N)=C\OCC=N  -6.6 ± 0.8
C/C(=N/CC#N)OC#N>>C#N.CC(=O)/N=C\C#N  0.8 ± 0.6
C=C1OC=NN1C>>C#N.CN1CC1=O  20.4 ± 0.5
N=CCC1C=C1>>C#N.CC1C=C1  8.3 ± 0.4
CC(C)=C[C@](C)(F)[C@H](C)C=N>>C#N.CCC(C)(F)C=C(C)C  8.6 ± 0.8